Computed reactions, easiest found (gas phase, no zero-point energy; products apart; closed-shell steps only; from a machine-learned potential)

Reactions of C=CCC=C=CO
* C#CC(O)CC=C, barrier 1.53 ± 0.01 eV; energy change +0.09 ± 0.01 eV
* C[C@@H]1C[C@@H]1C#CO, barrier 2.03 ± 0.01 eV; energy change +0.47 ± 0.01 eV
* C=CC/C=C\C=O, barrier 2.16 ± 0.01 eV; energy change -1.00 ± 0.01 eV
* O=CC1=CCCC1, barrier 2.64 ± 0.01 eV; energy change -1.95 ± 0.01 eV
* C#CC=O.C=CC, barrier 3.67 ± 0.01 eV; energy change +0.76 ± 0.01 eV

* * *

Reactions of CC(=O)OC=C=CS(C)(=O)=O
* C#CC(OC(C)=O)S(C)(=O)=O, barrier 1.96 ± 0.04 eV; energy change +0.07 ± 0.03 eV
* CC12OC=C(C=S(C)(=O)O1)O2, barrier 2.77 ± 0.03 eV; energy change +2.40 ± 0.03 eV
* C=S(=O)(O)C=C=COC(C)=O, barrier 2.80 ± 0.03 eV; energy change +2.01 ± 0.03 eV
* CC(=O)OC1C=C=S(C)(=O)O1, barrier 3.99 ± 0.04 eV; energy change +1.08 ± 0.03 eV
* C=S1(=O)C=CC(OC(C)=O)O1, barrier 4.26 ± 0.03 eV; energy change +0.81 ± 0.03 eV

* * *

Reactions of C=C=CC1CC1
* C=C1C=CCC1, barrier 2.30 ± 0.09 eV; energy change -1.70 ± 0.01 eV
* C=C/C=C\C=C, barrier 2.39 ± 0.09 eV; energy change -1.02 ± 0.01 eV
* C=C=CCC=C, barrier 2.73 ± 0.09 eV; energy change -0.21 ± 0.01 eV
* C=C=CC(=C)C, barrier 3.12 ± 0.09 eV; energy change -0.52 ± 0.01 eV
* C#CC.C1=CC1, barrier 3.21 ± 0.01 eV; energy change +2.21 ± 0.01 eV
* C#C/C=C/CC, barrier 3.24 ± 0.01 eV; energy change -0.36 ± 0.01 eV

* * *

Reactions of CS(=O)C=C=C[Si](C)(C)C
* C[S+](O)C=C=[C-][Si](C)(C)C, barrier 1.52 ± 0.03 eV; energy change +0.67 ± 0.03 eV
* [CH-]=C=C[S+](C)O[Si](C)(C)C, barrier 1.83 ± 0.03 eV; energy change +0.04 ± 0.03 eV
* C[S+](O)C#C[CH-][Si](C)(C)C, barrier 1.99 ± 0.03 eV; energy change +1.31 ± 0.03 eV
* [CH2-][S+](O)C=C=C[Si](C)(C)C, barrier 2.24 ± 0.03 eV; energy change +1.24 ± 0.03 eV
* [CH2-][S+]1C=CC([Si](C)(C)C)O1, barrier 4.37 ± 0.03 eV; energy change +0.39 ± 0.03 eV

* * *

Reactions of C[Si](C)(C)C=C=CCCl
* C=CC#C[Si](C)(C)C.Cl, barrier 1.94 ± 0.03 eV; energy change +0.46 ± 0.03 eV
* C=C/C(Cl)=C/[Si](C)(C)C, barrier 1.95 ± 0.03 eV; energy change -0.53 ± 0.03 eV
* C#CC(CCl)[Si](C)(C)C, barrier 2.31 ± 0.03 eV; energy change +0.22 ± 0.03 eV
* C=C=C=C[Si](C)(C)C.Cl, barrier 2.54 ± 0.03 eV; energy change +1.15 ± 0.03 eV
* C=C=CCCl.C=[Si](C)C, barrier 3.81 ± 0.03 eV; energy change +2.54 ± 0.03 eV

* * *

Reactions of C(=Cc1cccs1)=CC1CC1
* C1=CC2C(=C/C2=C\C2CC2)S1, barrier 2.17 ± 0.03 eV; energy change +1.14 ± 0.03 eV
* CC/C=C/C#Cc1cccs1, barrier 3.21 ± 0.04 eV; energy change -0.41 ± 0.03 eV
* C(/C=C\c1cccs1)=C1CC1, barrier 3.24 ± 0.04 eV; energy change -0.15 ± 0.03 eV

* * *

Reactions of NC=C=Cc1ccc(F)cc1
* N=C/C=C/c1ccc(F)cc1, barrier 2.15 ± 0.03 eV; energy change -0.79 ± 0.03 eV
* N=C/C=C\c1ccc(F)cc1, barrier 3.17 ± 0.03 eV; energy change -0.63 ± 0.03 eV
* N/C=C1\C=C2C=CC1(F)C=C2, barrier 4.15 ± 0.03 eV; energy change +3.07 ± 0.03 eV

* * *

Reactions of CC(=O)CC=C=CC(F)F
* CC1C=C/C(=C\C(F)F)O1, barrier 2.04 ± 0.03 eV; energy change -0.74 ± 0.03 eV
* C/C(O)=C/C=C=CC(F)F, barrier 2.95 ± 0.03 eV; energy change +0.27 ± 0.03 eV
* C=C(O)CC=C=CC(F)F, barrier 3.01 ± 0.03 eV; energy change +0.48 ± 0.03 eV
* CC(=O)CC#C/C=C\F.F, barrier 3.19 ± 0.03 eV; energy change +0.75 ± 0.03 eV
* CC(=O)CC=C=C=CF.F, barrier 3.36 ± 0.03 eV; energy change +1.30 ± 0.03 eV

* * *

Reactions of C=C=CS
* C=CC=S, barrier 2.11 ± 0.01 eV; energy change -0.73 ± 0.01 eV
* CC1=CS1, barrier 2.39 ± 0.01 eV; energy change +0.52 ± 0.01 eV
* C=C1CS1, barrier 2.42 ± 0.09 eV; energy change -0.33 ± 0.01 eV
* C#CCS, barrier 2.63 ± 0.02 eV; energy change +0.09 ± 0.01 eV
* C#CC=S.[H][H], barrier 2.91 ± 0.01 eV; energy change +1.57 ± 0.01 eV

* * *

Reactions of C=C=Cc1cccs1
* C=C1C=C2SC=CC12, barrier 2.07 ± 0.03 eV; energy change +1.16 ± 0.03 eV
* C#C/C=C1\CC=CS1, barrier 2.53 ± 0.02 eV; energy change +0.78 ± 0.02 eV
* C1=CC2C=CSC2=C1, barrier 2.97 ± 0.02 eV; energy change -0.16 ± 0.02 eV
* C=C1C=C2C=CC1S2, barrier 3.99 ± 0.02 eV; energy change +2.95 ± 0.02 eV

* * *

Reactions of CC(C)C=C=CCF
* C=C/C(F)=C/C(C)C, barrier 2.57 ± 0.02 eV; energy change -0.74 ± 0.02 eV
* C[C@@H]1C[C@@H]1/C=C/CF, barrier 2.60 ± 0.09 eV; energy change -0.19 ± 0.02 eV
* C#CCCF.C=CC, barrier 2.63 ± 0.02 eV; energy change +1.13 ± 0.02 eV
* C=CC#CC(C)C.F, barrier 2.82 ± 0.03 eV; energy change +0.39 ± 0.02 eV
* C=C=C=CC(C)C.F, barrier 3.17 ± 0.02 eV; energy change +0.81 ± 0.03 eV

* * *

Reactions of N#CC=C=CCO
* C#CCC#N.C=O, barrier 2.06 ± 0.02 eV; energy change +1.00 ± 0.02 eV
* N#C/C=C\C=C\O, barrier 2.46 ± 0.02 eV; energy change -1.03 ± 0.02 eV
* C=CC#CC#N.O, barrier 2.78 ± 0.02 eV; energy change +0.40 ± 0.02 eV
* C=C=C=CC#N.O, barrier 2.88 ± 0.02 eV; energy change +0.82 ± 0.02 eV
* N#CCC1=CCO1, barrier 3.20 ± 0.02 eV; energy change -0.04 ± 0.02 eV
* N=C=CC#CCO, barrier 3.53 ± 0.02 eV; energy change +1.04 ± 0.02 eV
* C=C=CC#N.C=O, barrier 3.54 ± 0.09 eV; energy change +0.84 ± 0.02 eV